Calculated reactions, lowest barriers found (gas phase, electronic energies; products apart; closed-shell steps only; from a machine-learned potential)

# CC=C=CC(N)=O
1. CC=C=CC(=N)O; Ea = 194 ± 2 kJ/mol   ΔE = 51 ± 2 kJ/mol
2. C#CCC.N=C=O; Ea = 255 ± 2 kJ/mol   ΔE = 82 ± 2 kJ/mol
3. CC=C=C=C(N)O; Ea = 258 ± 2 kJ/mol   ΔE = 134 ± 2 kJ/mol
4. CC#C/C=C(\[NH3+])[O-]; Ea = 262 ± 2 kJ/mol   ΔE = 150 ± 2 kJ/mol
5. N/C(O)=C/C1=CC1; Ea = 273 ± 2 kJ/mol   ΔE = 150 ± 2 kJ/mol
6. C=C=CC.N=C=O; Ea = 321 ± 2 kJ/mol   ΔE = 79 ± 2 kJ/mol


# O=CC=C=CCCCO
1. O/C=C\C#CCCCO; Ea = 178 ± 2 kJ/mol   ΔE = 13 ± 2 kJ/mol
2. O=C/C=C\C1CCCO1; Ea = 216 ± 2 kJ/mol   ΔE = -78 ± 2 kJ/mol
3. O=C/C=C1\CCCCO1; Ea = 227 ± 2 kJ/mol   ΔE = -115 ± 2 kJ/mol
4. O=C/C=C1/CCCCO1; Ea = 228 ± 2 kJ/mol   ΔE = -118 ± 2 kJ/mol
5. C#C/C=C\OCCCO; Ea = 343 ± 8 kJ/mol   ΔE = 75 ± 2 kJ/mol
6. C=O.CCC=C=CC=O; Ea = 393 ± 2 kJ/mol   ΔE = 76 ± 2 kJ/mol


# C=C=CCCC#N
1. C=C=NC(=C)C=C; Ea = 207 ± 2 kJ/mol   ΔE = 64 ± 2 kJ/mol
2. C=C[C@@H]1C[C@H]1C#N; Ea = 229 ± 2 kJ/mol   ΔE = -23 ± 2 kJ/mol
3. C=C=CCC=C=N; Ea = 395 ± 2 kJ/mol   ΔE = 116 ± 2 kJ/mol


# O=C(F)O/C=C/C(O)O
1. O.O=C/C=C/OC(=O)F; Ea = 193 ± 3 kJ/mol   ΔE = 42 ± 3 kJ/mol
2. C#CC(O)O.O=C(O)F; Ea = 246 ± 3 kJ/mol   ΔE = 129 ± 3 kJ/mol
3. O=C=O.OC(O)/C=C/F; Ea = 286 ± 3 kJ/mol   ΔE = -30 ± 3 kJ/mol
4. O.O=C(F)OC=C=CO; Ea = 312 ± 3 kJ/mol   ΔE = 140 ± 3 kJ/mol
5. O=C(F)OC[C@@H]1O[C@@H]1O; Ea = 316 ± 3 kJ/mol   ΔE = 53 ± 3 kJ/mol


# CC(C)/C=C/N(O)CBr
1. CC(C)C(O)/C=N/CBr; Ea = 204 ± 3 kJ/mol   ΔE = -143 ± 3 kJ/mol


# CC(C)=CC(C)O
1. C=CC=C(C)C.O; Ea = 282 ± 1 kJ/mol   ΔE = 44 ± 1 kJ/mol
2. CC(C)[C@@H]1O[C@H]1C; Ea = 308 ± 1 kJ/mol   ΔE = 41 ± 1 kJ/mol
3. CC(C)[C@@H]1O[C@@H]1C; Ea = 326 ± 1 kJ/mol   ΔE = 46 ± 1 kJ/mol
4. C=C(C)/C=C/C.O; Ea = 335 ± 1 kJ/mol   ΔE = 41 ± 1 kJ/mol
5. C=C(C)C.CC=O; Ea = 347 ± 1 kJ/mol   ΔE = 57 ± 1 kJ/mol